Calculated start, saddle point and product (electronic energies, gas phase; ±0.5 kcal/mol)

CCCC(F)(F)/C(C=O)=N/C → C=N/C(=C\O)C(F)(F)CCC ([1,5] hydrogen shift)

22
reactant, positions in Å
C -1.4 2.9 0.6
C -1.8 1.7 -0.3
C -1.1 0.4 0.0
C 0.3 0.3 -0.4
F 0.5 0.7 -1.7
F 1.1 1.2 0.3
C 1.0 -1.0 -0.2
C 2.5 -1.0 -0.6
O 3.3 -1.9 -0.2
N 0.3 -2.0 0.2
C 0.9 -3.4 0.3
H -0.3 3.1 0.5
H -2.0 3.7 0.4
H -1.6 2.6 1.7
H -1.6 2.0 -1.3
H -2.9 1.5 -0.2
H -1.6 -0.4 -0.5
H -1.1 0.2 1.1
H 2.8 -0.1 -1.2
H 0.1 -4.1 0.3
H 1.7 -3.6 -0.4
H 1.4 -3.4 1.3

22
transition state, 34.6 kcal/mol above the reactant
C -1.4 2.9 0.7
C -1.8 1.7 -0.3
C -1.1 0.4 0.1
C 0.4 0.3 -0.4
F 0.4 0.6 -1.7
F 1.1 1.3 0.2
C 1.0 -1.0 -0.1
C 2.4 -1.1 -0.5
O 3.0 -2.2 -0.5
N 0.3 -2.1 -0.0
C 0.9 -3.3 0.3
H -0.4 3.1 0.6
H -2.0 3.7 0.4
H -1.6 2.6 1.7
H -1.6 2.0 -1.3
H -2.9 1.5 -0.2
H -1.6 -0.5 -0.4
H -1.1 0.2 1.2
H 2.8 -0.3 -1.1
H 0.3 -4.2 0.2
H 2.1 -3.1 -0.3
H 1.5 -3.3 1.2

22
product, 5.6 kcal/mol relative to the reactant
C -1.2 2.8 0.8
C -1.7 1.7 -0.1
C -1.0 0.3 0.1
C 0.3 0.2 -0.7
F 0.0 0.4 -2.0
F 1.1 1.3 -0.4
C 1.0 -1.1 -0.5
C 2.4 -1.1 -0.3
O 3.2 -2.2 -0.2
N 0.3 -2.2 -0.7
C 0.3 -3.1 0.2
H -0.2 3.0 0.5
H -1.8 3.7 0.6
H -1.3 2.6 1.8
H -1.7 1.9 -1.1
H -2.8 1.5 0.2
H -1.6 -0.5 -0.2
H -0.7 0.2 1.2
H 2.9 -0.2 -0.2
H -0.3 -4.0 0.0
H 2.6 -3.0 -0.4
H 0.8 -3.0 1.1

Bond lengths, start to saddle to product (Å; atoms in order): C11–H21 1.09, 1.37, 2.43; O9–H21 2.37, 1.25, 0.96


O=CC1CC=CS1 → S=CC1CC=CO1 ([3,3] sigmatropic shift)

13
reactant, positions in Å
O 1.7 -0.9 1.4
C 0.5 -1.2 1.3
C -0.3 -0.9 0.1
C 0.4 -0.2 -1.0
C 0.2 1.3 -0.7
C -0.8 1.6 0.0
S -1.7 0.1 0.6
H -0.0 -1.6 2.1
H -0.7 -1.9 -0.3
H 1.5 -0.4 -1.0
H 0.0 -0.4 -2.0
H 0.8 2.1 -1.2
H -1.2 2.5 0.3

13
transition state, 48.5 kcal/mol above the reactant
O 1.1 0.3 0.9
C 0.5 -0.9 1.1
C -0.3 -1.2 -0.1
C 0.3 -0.3 -1.2
C 0.5 0.9 -0.3
C -0.7 1.5 0.2
S -1.8 0.2 0.4
H 0.3 -1.3 2.1
H -0.8 -2.1 -0.3
H 1.2 -0.7 -1.5
H -0.4 -0.1 -2.0
H 1.3 1.6 -0.6
H -0.7 2.2 1.0

13
product, 18.6 kcal/mol relative to the reactant
O 1.1 0.4 0.9
C 1.0 -1.0 1.0
C 0.4 -1.5 -0.1
C 0.0 -0.4 -1.1
C 0.2 0.8 -0.2
C -1.0 1.4 0.4
S -2.4 1.7 -0.3
H 1.4 -1.4 1.8
H 0.2 -2.6 -0.3
H 0.7 -0.4 -1.9
H -1.0 -0.4 -1.4
H 0.8 1.6 -0.7
H -0.9 1.8 1.5

Bond lengths, start to saddle to product (Å; atoms in order): C3–S7 1.83, 2.07, 4.21; O1–C5 3.39, 1.53, 1.44


CC1=COCC=C1 → C=C/C=C(/C)C=O (ring opening)

15
reactant, positions in Å
C -1.3 -1.7 0.6
C -0.4 -0.6 0.1
C -0.4 -0.3 -1.2
O 0.4 0.7 -1.7
C 0.8 1.7 -0.8
C 1.2 1.1 0.5
C 0.6 -0.0 1.0
H -2.0 -1.3 1.4
H -1.9 -2.1 -0.2
H -0.7 -2.5 1.1
H -1.0 -0.8 -2.0
H -0.1 2.3 -0.6
H 1.6 2.3 -1.2
H 2.0 1.5 1.1
H 0.8 -0.5 1.9

15
transition state, 25.1 kcal/mol above the reactant
C -1.4 -1.6 0.6
C -0.5 -0.5 0.1
C -0.3 -0.3 -1.3
O 0.2 0.6 -1.9
C 0.9 1.9 -0.5
C 1.4 1.1 0.5
C 0.5 0.0 0.9
H -2.2 -1.2 1.2
H -1.9 -2.1 -0.2
H -0.9 -2.3 1.2
H -0.7 -1.1 -1.9
H -0.2 2.1 -0.4
H 1.5 2.5 -1.0
H 2.4 1.1 0.8
H 0.8 -0.6 1.8

15
product, 7.3 kcal/mol relative to the reactant
C -1.3 -1.7 0.7
C -0.5 -0.6 0.1
C -0.9 -0.3 -1.3
O -0.8 0.8 -1.9
C 1.3 2.1 -0.3
C 1.5 1.0 0.4
C 0.5 -0.0 0.7
H -2.3 -1.4 0.8
H -1.3 -2.6 0.0
H -0.9 -2.0 1.6
H -1.3 -1.1 -1.9
H 0.3 2.4 -0.8
H 2.1 2.8 -0.5
H 2.5 0.9 0.8
H 0.7 -0.5 1.7

Bond lengths, start to saddle to product (Å; atoms in order): O4–C5 1.43, 1.96, 2.91